Easiest reactions found, calculated (gas phase, electronic energies; products apart; closed-shell steps only; machine-learned potential, ±0.5 kcal/mol)

**C#CC/C=N\Cc1ccc(C#N)cc1**

| product | barrier (kcal/mol) | reaction energy (kcal/mol) | kind |
|---|---|---|---|
| C=C1CC1/N=C/c1ccc(C#N)cc1 | 42.9 | -2.9 |  |


**C=NCS(C)(=O)=O**

| product | barrier (kcal/mol) | reaction energy (kcal/mol) | kind |
|---|---|---|---|
| C=NC=S(C)(=O)O | 60.8 | 39.9 | [1,3] hydrogen shift |
| C=NCS(=C)(=O)O | 64.4 | 48.0 | [1,3] hydrogen shift |
| C=[N+](C)S(=C)(=O)[O-] | 68.9 | 32.1 |  |
| C=[NH+]C=S(C)(=O)[O-] | 70.5 | 22.0 | [1,2] hydrogen shift |
| CS1(=O)(O)C=NC1 | 74.1 | 55.5 |  |
| C#N.C=S(C)(=O)O | 79.9 | 45.5 | loss of hydrogen cyanide |